Calculated reactions, lowest barriers found (gas phase, no zero-point energy; reactants and products apart; closed-shell steps only; from a machine-learned potential)

{
  "reactant": "C/C=C(\\CN)C(C)=S",
  "reactions_kcal_mol": [
    {
      "product": "CC1=C(CN)C(C)S1",
      "barrier": 29.2,
      "reaction_energy": 1.2,
      "error": 0.6,
      "type": "ring closure (ring of 4)"
    },
    {
      "product": "C=C/C(C[NH3+])=C(/C)[S-]",
      "barrier": 40.9,
      "reaction_energy": 34.3,
      "error": 0.6,
      "type": "[1,5] hydrogen shift"
    },
    {
      "product": "C/C([S-])=C1\\C[NH2+]C1C",
      "barrier": 49.3,
      "reaction_energy": 39.9,
      "error": 0.6,
      "type": "ring closure (ring of 4)"
    },
    {
      "product": "C=N.CC=C=C(C)S",
      "barrier": 52.7,
      "reaction_energy": 40.6,
      "error": 0.6
    },
    {
      "product": "C=C/C(CN)=C(/C)S",
      "barrier": 53.7,
      "reaction_energy": 6.0,
      "error": 0.6,
      "type": "[1,5] hydrogen shift"
    },
    {
      "product": "C=C(S)/C(=C/C)CN",
      "barrier": 57.8,
      "reaction_energy": 5.8,
      "error": 0.6,
      "type": "[1,3] hydrogen shift"
    }
  ]
}

{
  "reactant": "CC#CC(N)F.NPSC1CN1",
  "reactions_kcal_mol": [
    {
      "product": "C/C(=C/[C@@H](N)F)N1C[C@@H]1SPN",
      "barrier": 75.2,
      "reaction_energy": -34.0,
      "error": 2.2,
      "type": "addition"
    }
  ]
}

{
  "reactant": "B/C(C)=C/CC.CNC(S)CCl",
  "reactions_kcal_mol": [
    {
      "product": "CC/C=C(\\C)[BH2-][NH+](C)C(S)CCl",
      "barrier": 3.5,
      "reaction_energy": -24.7,
      "error": 0.8,
      "type": "addition"
    }
  ]
}

{
  "reactant": "N#C/C(O)=C\\C1(F)CC1",
  "reactions_kcal_mol": [
    {
      "product": "OC1=C=NCCC(F)=C1",
      "barrier": 51.0,
      "reaction_energy": 19.5,
      "error": 2.1,
      "type": "[1,5] shift of a group"
    },
    {
      "product": "F.N#C/C(O)=C\\C1=CC1",
      "barrier": 72.8,
      "reaction_energy": 31.9,
      "error": 0.6,
      "type": "loss of hydrogen fluoride"
    },
    {
      "product": "F.N#CC(O)=C=C1CC1",
      "barrier": 76.5,
      "reaction_energy": 34.7,
      "error": 0.6,
      "type": "loss of hydrogen fluoride"
    },
    {
      "product": "O=C=CC1(F)CC1.[C-]#[NH+]",
      "barrier": 77.0,
      "reaction_energy": 32.7,
      "error": 0.7
    }
  ]
}